Loss of formaldehyde, calculated reaction energy (gas phase, no zero-point energy; products apart, ions in contact; closed-shell steps only; from a machine-learned potential, ±3 kJ/mol)

(reaction energy; kJ/mol)
CCSC(N)(C=N)CO → C=O.CCS/C(N)=C/N: 85
COC/[O+]=C(\C)CCBr → C/[O+]=C(\C)CCBr.C=O: 22
O=C(O)N(CO)c1cccs1 → C=O.O=C(O)Nc1cccs1: 74
COC(=O)N(OC)C(=O)O → C=O.CO/C(O)=N/C(=O)O: -76
C#CN(CO)C(=O)O → C=C=NC(=O)O.C=O: 53
CON(C(=O)O)c1ccncc1 → C=O.O=C(O)/N=C1/C=CN=CC1: 18